Calculated relative energies of isomers, kcal/mol (gas phase, electronic energies; best shapes found; ±0.6 kcal/mol)

C=C1C=N[Si@H](CC)[C@H]1C < CC1=CN=C[Si@H](C)[C@H]1C < C=C1C=NC[Si@H](C)[C@H]1C < CC1=CN2C[Si@@]2(C)[C@H]1C < C=C1[CH-][NH+]=C[Si@H](C)[C@H]1C < C=[SiH]C/N=C\C(C)=C/C < C=[SiH]C/N=C\C(=C)CC
0.0, 13.3, 13.4, 22.1, 31.6, 60.3, 62.7

---

C=NCCSC=N < CN1CCSC=N1 < C=CN(C)NC=S < C=NN(C)CC=S < CN1CCS[C]N1 < [C-]#[N+]N(C)CCS
0.0, 1.5, 16.1, 27.9, 33.2, 34.6

---

CC(Cl)CS/C=C\C(=O)O < CC1(Cl)CSC=CC1(O)O < C=CSCC(C)(Cl)C(=O)O < C[C@]1(Cl)CSC[C@@H]2O[C@@]21O
0.0, 4.9, 6.7, 21.0

---

CC1(C)CCCC1=N < CC1(C)CCC=C1N < C[C@]12CCC[C@@]1(N)C2 < CC(C)CCC=C=N
0.0, 2.5, 14.3, 27.7

---

CC1=C[C@H](Cl)O[C@@H](O)C1 < C=C(C)CC(Cl)OC=O < C=C(C)C(CCl)OC=O < CC1=CC(Cl)OCOC1 < C=C1COCOC(Cl)C1
0.0, 2.8, 3.3, 18.6, 19.6

---

CCCC(C=O)NC ≈ CCCCNCC=O < CC/C=C/C(O)CN < CCC[C@H]1NC[C@H]1O
0.0, 0.0, 0.4, 11.3

---

C=CCCC(O)C(=O)CC < C/C=C1\OCCCCC1O < CC[C@]12OCCCC[C@H]1O2 < C/C=C(/C=O)OCCCC < C/C=C\OCCCCC=O < CC=C=C(O)CCCCO
0.0, 4.2, 9.6, 11.0, 13.9, 28.4

---

N=C(N)C1=C(Cl)CN=C(Cl)O1 < N=C(N)C1=C(Cl)C=NC(Cl)O1 < N=C(N)C(=O)/C(Cl)=C\N=C\Cl < NC1=NC2(Cl)NCC(Cl)=C1O2
0.0, 0.2, 8.4, 30.2

---

CCC1CCCN(C)S1 < CCC1CCC[N+]1(C)[S-] < CC/C=C\CC[NH+](C)[S-]
0.0, 11.6, 26.0

---

CC1CNN(C=O)C1 < C=NN(C=O)CCC < C=NN1CCCC1O < C=[N+](CCC)/N=C\[O-]
0.0, 4.9, 9.5, 20.8